Calculated relative energies of isomers, kcal/mol (gas phase, no zero-point energy; best shapes found; from a machine-learned potential, ±0.6 kcal/mol)

F/C=N/C1=C2CC21Cl < F/C=N\C1=C2CC21Cl < FC12CC1=C2/N=C/Cl < FC(Cl)N=C1C2=C1C2
0, 1, 4, 25